Isomers, calculated energies in kcal/mol (electronic energies, gas phase; best shapes found; ±0.6 kcal/mol)

CNS[C@H]1OCC[C@@H]1C  0.0
CNC(C)CCOC=S  1.3
CC(C=O)CC[NH+](C)[S-]  9.1
C=C[C@H](C)[C@H](O)SNC  9.8

---

C=CNC(=N)C(C)=O  0.0
C=C1OCCN=C1N  4.6
C=C1OCCNC1=N  9.2
C=CNC(=N)C(=C)O  9.6
C=C(C#N)OCCN  17.0
C=COC(=C)C(=N)N  20.3
C=COCCNC#N  21.5
CC12N=C1NCCO2  43.4

---

C/C=C(\O)C(C)(N)C=O  0.0
CC(=C/O)/C(O)=C(\C)N  4.4
CC(=C=O)[C@@H](O)[C@@H](C)N  7.4
CC(=C\O)/C(O)=C(/C)N  9.5
CC1=C(O)[C@](C)(N)[C@@H]1O  12.2
C[C@@H]1[C@@H](O)[C@@]2(C)N[C@@]12O  25.7

---

CO[C@H](F)C[C@@H](C)C(N)=O  0.0
CCC(=N)OCC(F)OC  22.7
C/C=C(/N)OCC(F)OC  36.9
C/C=C(/N)OC(F)COC  37.1

---

CCC1=C(Cl)CCC1=S  0.0
C=C(CCl)C(=C=S)CC  30.1
CCC(=C=S)C1(Cl)CC1  39.8
CCC(C(=S)Cl)=C1CC1  42.0

---

O=CC1CC(Br)=CCS1  0.0
BrC1=C[C@H]2CO[C@@H]1CS2  3.8
OCC1C=C(Br)C=CS1  5.0
S=C[C@H]1OCC=C[C@@H]1Br  17.2

---

C=CC1=C(C(F)Br)C(=S)C1  0.0
F/C=C1/C(=S)C/C1=C/CBr  3.8
C=CC(=C)C(=C=S)C(F)Br  6.5
FC/C=C1/CC(=S)/C1=C\Br  7.4
C/C=C1/CC(=S)/C1=C(\F)Br  9.0
C=C=C1CC(S)=C1C(F)Br  22.0
C=CC1=CC(S)=C1C(F)Br  37.1

---

CC1=C(C)PNC1  0.0
C[C@H]1P2NC[C@]12C  15.8
C/C=C(\C)CN=P  26.1
CC1=[PH]=NCC1C  44.0

---

C#CC1(C(=O)F)CC(=O)C1=S  0.0
C#CC1(C(=O)F)CC([O-])=C=[S+]1  23.9
C#CC(/C=C(/[O-])C#[S+])C(=O)F  36.5

---

CCC(=O)[C@@H]1SC(=O)[C@@H]1O  0.0
CC[C@]1(O)O[C@H]2C(=O)S[C@H]21  15.2
CC[C@]12OC(=O)[C@H](O1)[C@H]2S  18.4
CC[C@]12O[C@@H]3[C@H]1S[C@]3(O)O2  40.7
CCC(O)(C=S)OC=C=O  43.1
CC[C@]1(O)OC2=C(O)S[C@H]21  67.6